Computed reactions, easiest found (gas phase, electronic energies; reactants and products apart; from a machine-learned potential, ±2 kJ/mol)

**C#CN(C)C(Cl)(Br)N=C**

| product | barrier (kJ/mol) | reaction energy (kJ/mol) | kind |
|---|---|---|---|
| CN=C=CC/N=C(/Cl)Br | 89 | -99 | [3,3] sigmatropic shift |
| CN1C(Br)=NC/C1=C/Cl | 136 | -206 |  |
| C#CN(C)C/N=C(\Cl)Br | 231 | -21 | [1,3] shift of a group |
| C=C1C=NC(Cl)(Br)N1C | 271 | -215 |  |

* * *

**C=C(N)CP12=CC1N2**

| product | barrier (kJ/mol) | reaction energy (kJ/mol) | kind |
|---|---|---|---|
| C=C(N)C/P=C/C=N | 110 | 9 |  |
| C=C(N)CC1C=PN1 | 121 | 4 |  |
| CC1(N)CP23=CC2N13 | 165 | 23 |  |
| NC1CC2C3N=P23C1 | 193 | -67 |  |
| C=C1CP2CC(N1)N2 | 194 | -61 |  |

* * *

**O/C(=C/F)C1(S)CS1**

| product | barrier (kJ/mol) | reaction energy (kJ/mol) | kind |
|---|---|---|---|
| O/C(=C/F)C(=S)CS | 146 | -32 |  |

* * *

**O=C1C=C(F)CS1**

| product | barrier (kJ/mol) | reaction energy (kJ/mol) | kind |
|---|---|---|---|
| O=C=CC1(F)CS1 | 213 | 138 | [1,3] shift of a group |
| O=C=CC(F)C=S | 253 | 150 |  |
| O=C=C/C(F)=C\S | 274 | 132 |  |
| OC1=C=C(F)CS1 | 310 | 223 | [1,3] hydrogen shift |
| Oc1cc(F)cs1 | 477 | 44 | [1,5] hydrogen shift |

* * *

**NPC(N)=O.O=C=C1N=N1**

| product | barrier (kJ/mol) | reaction energy (kJ/mol) | kind |
|---|---|---|---|
| N=C(OC(O)=C1N=N1)PN | 52 | 1 | addition |
| NPC(=O)NC(=O)C1=NN1 | 174 | -137 | addition |

* * *

**CC=C=CCO.FPN1CN1**

| product | barrier (kJ/mol) | reaction energy (kJ/mol) | kind |
|---|---|---|---|
| C/C=C\C(CO)P(F)N1CN1 | 127 | -184 | addition |
| C#CCO.CCP(F)N1CN1 | 297 | -23 |  |